Calculated reactions and barriers (gas phase, no zero-point energy; products apart; closed-shell steps only; from a machine-learned potential, ±0.3 kcal/mol)

reactant: C[C:1]1([CH:2]=O)CCC[CH2:3]1
product: C[CH:1]1CCC[CH2:3][C:2]1=O
bonds: broken C1–C3, C2–H4; formed C1–H4, C2–C3
barrier: 66.9 kcal/mol
reaction energy: -10.1 kcal/mol

reactant: C[C:1]1([CH:2]=O)CCC[CH2:3]1
product: C[C:1]1=[CH:3]CCC1.O=[CH2:2]
bonds: broken C1–C2, C3–H4; formed C2–H4
barrier: 74.0 kcal/mol
reaction energy: 28.4 kcal/mol

reactant: C[C:1]1([CH:2]=O)CCC[CH2:3]1
product: C[C:1](CCC[CH3:3])=[C:2]=O
bonds: broken C1–C3, C2–H4; formed C3–H4
barrier: 77.5 kcal/mol
reaction energy: 16.6 kcal/mol

reactant: O=[CH:3][C:2]1([CH3:1])CCCC1
product: C1CC[C:2](=[CH2:1])C1.O=[CH2:3]
bonds: broken C1–H4, C2–C3; formed C3–H4
barrier: 79.4 kcal/mol
reaction energy: 31.9 kcal/mol

reactant: C1CCC([CH3:1])([CH:2]=[O:3])C1
product: C1CCC2(C1)[CH2:1][CH:2]2[OH:3]
bonds: broken C1–H4; formed C1–C2, O3–H4
barrier: 83.6 kcal/mol
reaction energy: 21.4 kcal/mol